[1,2] hydrogen shift, calculated (electronic energies, gas phase; closed-shell steps only; from a machine-learned potential, ±0.6 kcal/mol)

barrier, reaction energy in kcal/mol
- CNC(C)(C)/C(=C/N)SC → CNC(C)(C)C([C]N)SC: 64.5, 34.0
- CCC1=CCNC1(C)CN → CCC1=C[CH-][NH2+]C1(C)CN: 76.5, 45.4
- CC1CCC(C=O)=N1 → CC1=[NH+]/C(=C/[O-])CC1: 66.2, 23.5
- [C-]#[N+]C(=C=O)C=O → [C-]#[N+]C([C]O)=C=O: 79.1, 40.8
- CC1=CSCC(C)S1 → C[C@@H]1CS[C][C@H](C)S1: 63.0, 45.8
- CN/C=C(\Br)C1CN1C → CN/C=C(\Br)C1[CH-][NH+]1C: 68.9, 46.3
- C[C@@H]1C[C@H](CF)C(ON)=N1 → CC1=[NH+][C-](ON)C(CF)C1: 85.5, 48.1
- C=C1C(=O)NOC1Cl → C=C1C([O-])=N[OH+]C1Cl: 57.5, 44.3
- CC1ON=CNO1 → CC1ON[C]NO1: 63.1, 21.8
- CC(CF)(NO)SP → CC(CF)([NH2+][O-])SP: 52.0, 21.0
- CC[C@@H]([C@@H](C)Cl)[C@@]1(C)CN1 → CC[C@@H]([C@@H](C)Cl)[C@@]1(C)[CH-][NH2+]1: 79.9, 53.6
- C[C@@H]([C@@H](Cl)N(C)C)[Si@@H](C)ON → [CH2-][NH+](C)C(Cl)C(C)[SiH](C)ON: 89.9, 69.2